Computed reactions and their energies (gas phase, electronic energies; reactants and products apart; closed-shell steps only; machine-learned potential, ±0.7 kcal/mol)

From C[Si]12CCCN1S2
* C[Si]1(S)CCC=N1, ΔE -30 kcal/mol
* C[Si]1([S-])CCC=[NH+]1, ΔE -26 kcal/mol
* C[Si]1=S=NCCC1, ΔE 39 kcal/mol
* [CH2-][Si]12CCC[NH+]1S2, ΔE 34 kcal/mol

---

From CCN=C=C(C)CCl
* C=C.CC(C#N)CCl, ΔE -2 kcal/mol
* C=N/C(C)=C(/C)CCl, ΔE -6 kcal/mol

---

From CC(=S)[C@@H]1CCCO[C@@H]1S
* C/C(S)=C/CCCOC=S, ΔE 9 kcal/mol
* CC(=S)C(C=S)CCCO, ΔE 13 kcal/mol
* C[C@]1(S)S[C@H]2OCCC[C@H]21, ΔE 1 kcal/mol
* C[C-]1[SH+]SC2OCCCC12, ΔE 38 kcal/mol
* CC(=S)/C(=C/S)CCCO, ΔE 8 kcal/mol
* C=C(S)[C@@H]1CCCO[C@@H]1S, ΔE 6 kcal/mol
* C/C(S)=C1\CCCOC1S, ΔE 4 kcal/mol
* CC(=S)CCCCOC=S, ΔE 7 kcal/mol

---

From FC1=CC1Cl.NC(=O)Br
* O=C(Br)NC/C(F)=C/Cl, ΔE -53 kcal/mol
* O=C(Br)N[C@@]1(F)C[C@H]1Cl, ΔE -46 kcal/mol
* N[C@@H](Br)O[C@]1(F)C=C1Cl, ΔE 3 kcal/mol

---

From CCC(CN)(CN)N(C)C
* CC/C(=C/N)N(C)C.CN, ΔE 13 kcal/mol
* C=N.CCC(CN)N(C)C, ΔE 19 kcal/mol

---

From BC[C@@]1(C)O[C@@]1(N)OCC
* BCC(C)(O)C(=N)OCC, ΔE -18 kcal/mol
* B/C=C(\C)C(N)(O)OCC, ΔE -14 kcal/mol
* BCC1(C)OC1=N.CCO, ΔE 21 kcal/mol